Computed reactions and barriers (gas phase, no zero-point energy; reactants and products apart; closed-shell steps only; machine-learned potential)

CC[C:1]1([S:2]C)[CH2:3][SiH2:4]1>>CC[C:1](=[CH2:3])[SiH2:4][S:2]C
broken C1-S2, C3-Si4; formed S2-Si4
activation energy 256 ± 2 kJ/mol; ΔE -128 ± 2 kJ/mol

CC[C:1]1([S:2][CH3:3])C[SiH2:4]1>>CC[C:1](C[SiH2:4][CH3:3])=[S:2]
broken C1-Si4, S2-C3; formed C3-Si4
activation energy 299 ± 2 kJ/mol; ΔE -111 ± 2 kJ/mol

F/C=C1/[O:1][CH:2]1F.N/C=C/[B:3]1C[CH2:4]1>>N/C=C/[B:3]1C[CH2:4][CH:2](F)/C(=C\F)[O:1]1
broken O1-C2, B3-C4; formed O1-B3, C2-C4
activation energy 95 ± 4 kJ/mol; ΔE -487 ± 4 kJ/mol

F/C=[C:1]1\C(F)[O:2]1.N/C=C/[B:3]1[CH2:4][CH2:5]1>>N/C=C/[B:3]1/[C:1](=C/F)C(F)[O:2]1.[CH2:4]=[CH2:5]
broken C1-O2, B3-C4, B3-C5; formed C1-B3, O2-B3
activation energy 123 ± 4 kJ/mol; ΔE -315 ± 4 kJ/mol

C(/[NH2:3])=[CH:4]\B1CC1.FC1O/[C:2]1=[CH:1]/F>>F[C@H]1O[C@@H:2]1[C@H:1](F)[C@@H:4](C=[NH:3])B1CC1
broken N3-H5; formed C1-C4, C2-H5
activation energy 138 ± 4 kJ/mol; ΔE -124 ± 4 kJ/mol

C(/[NH2:3])=[CH:4]\B1CC1.FC1O/[C:2]1=[CH:1]/F>>F[C@H]1O[C@:2]1([CH2:1]F)[C@@H:4](C=[NH:3])B1CC1
broken N3-H5; formed C1-H5, C2-C4
activation energy 147 ± 4 kJ/mol; ΔE -132 ± 4 kJ/mol

C(/[NH2:3])=[CH:4]\B1CC1.F/C=[C:1]1\C(F)[O:2]1>>F/C=[C:1](\[C@@H](F)[OH:2])[C@H:4](C=[NH:3])B1CC1
broken C1-O2, N3-H5; formed C1-C4, O2-H5
activation energy 164 ± 4 kJ/mol; ΔE -205 ± 4 kJ/mol

O=C(F)C(Cl)[OH:3].O=[C:1]=[C:2]1N=N1>>O=C(F)C(Cl)[O:3][C:1](=O)[CH:2]1N=N1
broken O3-H4; formed C1-O3, C2-H4
activation energy 79 ± 3 kJ/mol; ΔE -236 ± 3 kJ/mol

O=[C:1]=C1N=[N:2]1.OC(Cl)[C:4](F)=[O:3]>>O=[C:1]1C2=N[N:2]2[C@@:4](F)([C@@H](O)Cl)[O:3]1
formed C1-O3, N2-C4
activation energy 93 ± 3 kJ/mol; ΔE -56 ± 3 kJ/mol

O=[C:1]=C1N=[N:2]1.OC(Cl)[C:4](F)=[O:3]>>O=[C:1]1C2=N[N:2]2[C@:4](F)([C@@H](O)Cl)[O:3]1
formed C1-O3, N2-C4
activation energy 96 ± 3 kJ/mol; ΔE -58 ± 3 kJ/mol

O=[C:1]=[C:2]1N=N1.O[CH:4](Cl)C(F)=[O:3]>>O=[C:1]([CH:2]1N=N1)[O:3]/C(F)=[C:4](/O)Cl
broken C4-H5; formed C1-O3, C2-H5
activation energy 131 ± 3 kJ/mol; ΔE -127 ± 3 kJ/mol

O=[C:1]=[C:2]1N=N1.O[CH:4](Cl)C(F)=[O:3]>>O=[C:1]([CH:2]1N=N1)[O:3]/C(F)=[C:4](\O)Cl
broken C4-H5; formed C1-O3, C2-H5
activation energy 135 ± 3 kJ/mol; ΔE -126 ± 3 kJ/mol

O=C(F)C(Cl)[OH:3].O=[C:1]=C1N=[N:2]1>>O=C(F)C(Cl)[O:3][C:1](=O)C1=N[NH:2]1
broken O3-H4; formed C1-O3, N2-H4
activation energy 190 ± 4 kJ/mol; ΔE -125 ± 3 kJ/mol

C=CCC(Cl)(C(=[NH:1])[OH:2])C(C)C>>C=CCC(Cl)(C([NH2:1])=[O:2])C(C)C
broken O2-H3; formed N1-H3
activation energy 142 ± 3 kJ/mol; ΔE -60 ± 3 kJ/mol

CC(C)C(Cl)(C[CH:2]=[CH2:1])C(=[NH:3])[OH:4]>>CC(C)[C@]1(Cl)C[C@@H:2]([CH3:1])[NH:3]C1=[O:4]
broken O4-H5; formed C1-H5, C2-N3
activation energy 214 ± 3 kJ/mol; ΔE -121 ± 3 kJ/mol

C=CCC(Cl)(C(C)C)[C:1](=[NH:2])[OH:3]>>C=CCC(Cl)(C(C)C)[C:1]#[N:2].[OH2:3]
broken C1-O3, N2-H4; formed O3-H4
activation energy 279 ± 3 kJ/mol; ΔE 44 ± 3 kJ/mol

CC(C)C(Cl)(C[CH:2]=[CH2:1])C(O)=[NH:3]>>CC(C)[C@]1(Cl)C[C@@H:2]([CH3:1])[N:3]=C1O
broken N3-H4; formed C1-H4, C2-N3
activation energy 317 ± 3 kJ/mol; ΔE -72 ± 3 kJ/mol

OC[C@H:1]1C[C@@:2]1([SiH3])[SH:3]>>OC[CH2:1]C[C:2]([SiH3])=[S:3]
broken C1-C2, S3-H4; formed C1-H4
activation energy 248 ± 2 kJ/mol; ΔE -27 ± 2 kJ/mol

OC[C@H]1[CH2:1][C@@:2]1([SiH3])[SH:3]>>OCC([CH3:1])[C:2]([SiH3])=[S:3]
broken C1-C2, S3-H4; formed C1-H4
activation energy 250 ± 2 kJ/mol; ΔE -29 ± 2 kJ/mol

OC[C@H]1[CH2:1][C@:2]1(S)[SiH3:3]>>OCC([CH3:1])[C:2](S)=[SiH2:3]
broken C1-C2, Si3-H4; formed C1-H4
activation energy 272 ± 9 kJ/mol; ΔE 52 ± 2 kJ/mol

O[CH2:1][C@H:2]1C[C@@:3]1([SiH3])S>>O/[CH:1]=[CH:2]/C[CH:3]([SiH3])S
broken C1-H4, C2-C3; formed C3-H4
activation energy 273 ± 2 kJ/mol; ΔE -29 ± 2 kJ/mol

[SiH3][C@@]1(S)C[C@@H:3]1[CH2:2][OH:1]>>[OH2:1].[SiH3]C1(S)C[C:3]1=[CH2:2]
broken O1-C2, C3-H4; formed O1-H4
activation energy 321 ± 2 kJ/mol; ΔE 90 ± 2 kJ/mol

OC[C@H:1]1C[C@:2]1(S)[SiH3:3]>>OC[C@H:1]1C[C@@H:2](S)[SiH2:3]1
broken C1-C2, Si3-H4; formed C1-Si3, C2-H4
activation energy 368 ± 9 kJ/mol; ΔE -37 ± 2 kJ/mol

CCC[C@H:1]1[C@](F)(Cl)[C@@H:2]1[OH:3]>>CCC[CH2:1]C(F)(Cl)[CH:2]=[O:3]
broken C1-C2, O3-H4; formed C1-H4
activation energy 308 ± 3 kJ/mol; ΔE -92 ± 3 kJ/mol

CCC[C@H:1]1[C@](F)(Cl)[C@@H:2]1[OH:3]>>CCC[C:1]1=[CH:2]C1(F)Cl.[OH2:3]
broken C1-H4, C2-O3; formed O3-H4
activation energy 313 ± 3 kJ/mol; ΔE 96 ± 3 kJ/mol

CCC[C@@H]1[C@@H:1](O)[C@:2]1(Cl)[F:3]>>CCCC1[C:1](O)=[C:2]1Cl.[FH:3]
broken C1-H4, C2-F3; formed F3-H4
activation energy 341 ± 3 kJ/mol; ΔE 142 ± 3 kJ/mol